Isomers, calculated energies in kcal/mol (gas phase, electronic energies; best shapes found; from a machine-learned potential)

| isomer | energy |
|---|---|
| O=C=NC1CC(=O)C1=O | 0.0 |
| O=C=N/C=C\C(O)=C=O | 11.9 ± 0.6 |
| O=C=C1CC=NC(=O)O1 | 12.2 ± 0.6 |
| O=C=C1C=CN=C(O)O1 | 14.1 ± 0.7 |

---

| isomer | energy |
|---|---|
| NC1(O)CP1C=C=O | 0.0 |
| C#COPCC(N)=O | 4.9 ± 0.6 |
| C=[C-]/[O+]=P\CC(N)=O | 29.8 ± 2.1 |
| C#COP1CC1(N)O | 30.6 ± 0.6 |

---

| isomer | energy |
|---|---|
| O=C1CN=COP1CBr | 0.0 |
| C=C1ON=COP1CBr | 43.9 ± 0.6 |
| O=CN1C/C(=P/CBr)O1 | 69.3 ± 0.6 |
| C=C1ON[C]OP1CBr | 76.2 ± 0.6 |

---

| isomer | energy |
|---|---|
| CC([O-])c1ccc(N)cc1 | 0.0 |
| CC(O)c1[c-]cc(N)cc1 | 14.4 ± 0.7 |
| C[C-](O)c1ccc(N)cc1 | 18.4 ± 2.1 |
| CC([O-])C1=CCC(=N)C=C1 | 21.0 ± 0.7 |
| [CH2-]C(O)c1ccc(N)cc1 | 25.3 ± 0.7 |